Calculated reactions, lowest barriers found (gas phase, electronic energies; reactants and products apart; closed-shell steps only; ±0.7 kcal/mol)

reaction, reaction energy, barrier (kcal/mol)
C#N.NC(=O)C1C=CCC1>>N=C[C@H]1C=CC[C@H]1C(N)=O,-9.4,39.2
C#N.NC(=O)C1C=CCC1>>C=NC1C=C(C(N)=O)CC1,-4.2,42.7
C#N.NC(=O)C1C=CCC1>>NC(=O)/C=N\C1C=CCC1,1.0,63.6
C#N.N#CCC1C=CCC1>>N#CC[C@H]1CC=C[C@@H]1C=N,-10.7,37.0
C#N.N#CCC1C=CCC1>>N#CCC1=CC(C=N)CC1,-9.8,39.2
C#N.N#CCC1C=CCC1>>C=NC1C=C(CC#N)CC1,-3.5,43.8
C#N.N#CCC1C=CCC1>>N#CCC1CCC=C1C=N,-10.7,93.1
C#N.CC(C)C1C=CCC1>>CC(C)[C@H]1CC=C[C@H]1C=N,-8.8,38.1
C#N.CC(C)C1C=CCC1>>C=NC1C=C(C(C)C)CC1,-4.8,42.0
C#N.CC(C)C1C=CCC1>>C=N[C@H]1C=CC[C@@H]1C(C)C,-2.5,44.0
C#N.CC(C)C1C=CCC1>>[C-]#[N+][C@H]1CC[C@@H](C(C)C)C1,-8.0,60.7
C#N.CC(C)C1C=CCC1>>[C-]#[N+][C@H]1CCC[C@@H]1C(C)C,-8.0,61.9
C#N.C1=C[C@H]([C@@H]2CO2)CC1>>N=C[C@H]1C=C([C@@H]2CO2)CC1,-10.8,38.9
C#N.C1=C[C@H]([C@@H]2CO2)CC1>>N=C[C@H]1C=CC[C@H]1[C@@H]1CO1,-8.9,41.3
C#N.C1=C[C@H]([C@@H]2CO2)CC1>>C=N[C@H]1C=C([C@@H]2CO2)CC1,-3.3,43.0
C#N.CCC1C=CCC1>>CC[C@H]1CC=C[C@@H]1C=N,-9.9,37.0
C#N.CCC1C=CCC1>>CCC1=CC(C=N)CC1,-12.0,37.1
C#N.CCC1C=CCC1>>C=NC1C=C(CC)CC1,-5.0,42.0
C#N.CCC1C=CCC1>>C=N[C@H]1C=CC[C@@H]1CC,-2.9,43.7
C#N.CC1C=CCC1>>C[C@H]1CC=C[C@@H]1C=N,-10.0,37.0
C#N.CC1C=CCC1>>CC1=CC(C=N)CC1,-12.1,37.1
C#N.CC1C=CCC1>>C[C@H]1CC=C[C@H]1C=N,-8.8,38.6
C#N.CC1C=CCC1>>C=NC1C=C(C)CC1,-5.1,42.1
C#N.CC1C=CCC1>>C=N[C@H]1C=CC[C@@H]1C,-2.9,43.6
C#N.CC1C=CCC1>>C=N[C@H]1C=CC[C@H]1C,-2.1,45.8
C#N.CC1C=CCC1>>[C-]#[N+][C@H]1CC[C@@H](C)C1,-7.8,60.4
C#N.CC1C=CCC1>>C[C@H]1C=C[C@@H](C=N)C1,-9.2,89.1
C#N.N#Cc1ccc(C2C=CCC2)cc1>>N#Cc1ccc([C@H]2CC=C[C@H]2C=N)cc1,-7.8,41.0
C#N.N#Cc1ccc(C2C=CCC2)cc1>>C=NC1C=C(c2ccc(C#N)cc2)CC1,-6.3,42.8
C#N.N#Cc1ccc(C2C=CCC2)cc1>>C=N[C@H]1C=CC[C@H]1c1ccc(C#N)cc1,-1.7,47.4
C#N.C1=C[C@H]([C@H]2CO2)CC1>>N=C[C@H]1C=C([C@H]2CO2)CC1,-10.5,37.8
C#N.C1=C[C@H]([C@H]2CO2)CC1>>C=N[C@H]1C=C([C@H]2CO2)CC1,-4.7,43.0
C#N.C1=C[C@H]([C@H]2CO2)CC1>>C=N[C@@H]1C=CC[C@H]1[C@H]1CO1,-3.0,44.4
C#N.CC(=O)OC1C=CCC1>>CC(=O)O[C@H]1CC=C[C@@H]1C=N,-9.0,37.0
C#N.CC(=O)OC1C=CCC1>>CC(=O)O[C@H]1CC=C[C@H]1C=N,-9.1,38.0
C#N.CC(=O)OC1C=CCC1>>CC(=O)OC1=CC(C=N)CC1,-7.2,42.4
C#N.CC(=O)OC1C=CCC1>>C=NC1C=C(OC(C)=O)CC1,-0.8,45.7
C#N.CC(=O)OC1C=CCC1>>CC(=O)OC1(C=N)C=CCC1,-8.6,67.8
C#N.CC(=O)CC1C=CCC1>>CC(=O)C[C@H]1CC=C[C@@H]1C=N,-10.6,36.4
C#N.CC(=O)CC1C=CCC1>>CC(=O)C[C@H]1CC=C[C@H]1C=N,-10.1,37.6
C#N.CC(=O)CC1C=CCC1>>CC(=O)C[C@H]1CCC[C@@H]1C#N,-30.0,67.9
C#N.CC(=O)CC1C=CCC1>>C[C@]12C=N[C@H]3[C@H](CC[C@H]3O1)C2,-20.7,69.4
C#N.O=C(O)C1C=CCC1>>N=CC1C=C(C(=O)O)CC1,-11.3,36.4
C#N.O=C(O)C1C=CCC1>>N=C[C@H]1C=CC[C@@H]1C(=O)O,-9.7,37.6
C#N.O=C(O)C1C=CCC1>>C=NC1C=C(C(=O)O)CC1,-4.2,42.6
C#N.O=C(O)C1C=CCC1>>C=N[C@H]1C=CC[C@@H]1C(=O)O,-2.7,43.9
C#N.O=C(O)C1C=CCC1>>C=N[C@H]1C=CC[C@H]1C(=O)O,-1.7,44.4
C#N.O=C(O)C1C=CCC1>>N=COC(=O)C1C=CCC1,-4.3,55.9
C#N.O=[N+]([O-])C1C=CCC1>>C#[N+][O-].O=NC1C=CCC1,47.1,97.4